Calculated start, saddle point and product (electronic energies, gas phase; ±2 kJ/mol)

C=C(O)C1(PC)BCC1 → CPC1=C(O)CBCC1 ([1,3] shift of a group)

Start (Å)
C 0.08 1.32 -2.05
C 0.42 0.17 -1.47
O 0.83 -0.88 -2.26
C 0.40 -0.10 -0.02
P -0.95 -1.35 0.39
C -2.44 -0.52 -0.31
B 0.06 0.83 1.19
C 1.32 0.29 2.00
C 1.69 -0.54 0.73
H 0.12 1.44 -3.12
H -0.22 2.15 -1.43
H 1.01 -1.64 -1.70
H -1.11 -0.96 1.75
H -3.32 -1.03 0.06
H -2.40 -0.62 -1.39
H -2.49 0.53 -0.06
H -0.81 1.62 1.39
H 1.15 -0.28 2.91
H 2.05 1.07 2.22
H 1.81 -1.61 0.89
H 2.58 -0.16 0.23

Saddle point (Å), 88 kJ/mol above the start
C 0.49 1.56 -1.14
C 0.46 0.15 -1.28
O 0.83 -0.55 -2.33
C 0.06 -0.34 0.01
P -0.97 -1.85 0.02
C -2.65 -1.12 -0.11
B 0.22 1.33 0.55
C 1.60 0.98 1.30
C 1.44 -0.47 0.84
H 1.21 2.16 -1.70
H -0.54 1.92 -1.31
H 0.72 -1.49 -2.12
H -0.94 -2.07 1.41
H -3.40 -1.88 0.10
H -2.80 -0.77 -1.13
H -2.78 -0.28 0.57
H -0.68 1.96 1.04
H 1.58 1.06 2.38
H 2.50 1.48 0.93
H 1.20 -1.13 1.67
H 2.25 -0.92 0.26

Product (Å), -119 kJ/mol from the start
C 0.18 1.88 -1.26
C 0.16 0.39 -1.35
O 0.16 -0.04 -2.64
C 0.13 -0.43 -0.28
P 0.03 -2.21 -0.58
C -1.41 -2.70 0.45
B 0.59 2.45 0.13
C 0.84 1.44 1.29
C 0.11 0.11 1.14
H 0.82 2.28 -2.06
H -0.82 2.27 -1.51
H 0.14 -1.01 -2.64
H 1.04 -2.63 0.32
H -1.46 -3.79 0.50
H -2.32 -2.35 -0.04
H -1.37 -2.30 1.46
H 0.75 3.62 0.26
H 0.71 1.87 2.29
H 1.92 1.26 1.19
H -0.93 0.23 1.47
H 0.54 -0.64 1.81

Bond lengths, start to saddle to product (Å; atoms in order): C4-B7 1.56, 1.77, 2.95; C1-B7 3.27, 1.72, 1.56


COP(OC)[SiH2]O → COPOC.O=[SiH2]

Start (Å)
C -1.33 -0.12 1.54
O -1.26 -1.10 0.50
P 0.00 -1.16 -0.53
O 0.09 0.37 -1.15
C -0.75 0.65 -2.28
Si 1.84 -0.71 0.76
O 1.93 0.91 1.04
H -1.24 0.88 1.14
H -0.54 -0.29 2.27
H -2.29 -0.24 2.02
H -1.74 0.96 -1.95
H -0.29 1.47 -2.83
H -0.84 -0.22 -2.92
H 1.82 -1.40 2.06
H 2.99 -1.19 -0.03
H 1.51 1.43 0.35

Saddle point (Å), 281 kJ/mol above the start
C -1.31 0.71 1.51
O -1.27 -0.53 0.78
P -0.06 -0.86 -0.22
O 0.05 0.41 -1.23
C -0.78 0.38 -2.40
Si 2.15 -1.01 0.88
O 2.23 0.37 1.63
H -1.07 1.54 0.85
H -0.58 0.68 2.32
H -2.31 0.82 1.90
H -1.76 0.80 -2.16
H -0.30 0.98 -3.16
H -0.90 -0.64 -2.76
H 1.88 -2.27 1.59
H 2.90 -1.29 -0.36
H 1.03 0.13 0.81

Product (Å), 163 kJ/mol from the start
C -0.97 0.91 1.35
O -1.26 -0.38 0.77
P -0.39 -0.99 -0.42
O -0.20 0.22 -1.48
C -1.18 0.34 -2.52
Si 2.43 -0.93 1.50
O 2.16 0.22 2.45
H -1.08 1.68 0.59
H 0.04 0.92 1.75
H -1.69 1.06 2.14
H -2.08 0.83 -2.13
H -0.74 0.95 -3.30
H -1.44 -0.64 -2.91
H 1.97 -2.32 1.73
H 3.39 -0.87 0.38
H 0.94 -0.75 0.11

Changing bonds at start, saddle and product (Å; atoms numbered as listed): P3-Si6 2.29, 2.48, 3.42; O7-H16 0.96, 1.48, 2.81; P3-H16 3.13, 1.80, 1.46